Calculated reactions, lowest barriers found (gas phase, electronic energies; products apart, ions in contact)

CC([SiH3])/C(P)=C1/CO1
* C=C(O[SiH3])/C(P)=C\C, barrier 27 ± 2 kcal/mol, reaction energy -46 ± 1 kcal/mol
* C=C(O[SiH3])/C(P)=C/C, barrier 27 ± 2 kcal/mol, reaction energy -47 ± 1 kcal/mol
* C[C@@H]([SiH3])[C@@H]1P[C@@]12CO2, barrier 53 ± 1 kcal/mol, reaction energy -1 ± 1 kcal/mol

---

C#CC#CC(F)OCO
* C#CC=C=CF.O=CO, barrier 49 ± 1 kcal/mol, reaction energy 0 ± 1 kcal/mol
* C#CC#CC(O)F.C=O, barrier 52 ± 1 kcal/mol, reaction energy 15 ± 1 kcal/mol
* C#C/C=C1/OCOC1F, barrier 60 ± 1 kcal/mol, reaction energy -27 ± 1 kcal/mol
* C#CC1=CC(F)OCO1, barrier 88 ± 1 kcal/mol, reaction energy -25 ± 1 kcal/mol

---

C=CONC(C)C
* CC(C)=N.CC=O, barrier 31 ± 1 kcal/mol, reaction energy -34 ± 1 kcal/mol
* C=C.CC(C)=[NH+][O-], barrier 62 ± 2 kcal/mol, reaction energy 14 ± 1 kcal/mol
* C=COC(C)(C)N, barrier 63 ± 1 kcal/mol, reaction energy -38 ± 1 kcal/mol

---

O=C=NC1=C(O)OC1
* C=C(N=C=O)C(=O)O, barrier 22 ± 1 kcal/mol, reaction energy -47 ± 1 kcal/mol
* O=C/N=C1/COC1=O, barrier 46 ± 1 kcal/mol, reaction energy -11 ± 1 kcal/mol
* O=C1OCC12N=C2O, barrier 48 ± 1 kcal/mol, reaction energy 11 ± 1 kcal/mol
* O=C=NC(=C=O)CO, barrier 59 ± 1 kcal/mol, reaction energy -12 ± 1 kcal/mol
* O=C=NC1COC1=O, barrier 64 ± 1 kcal/mol, reaction energy -30 ± 1 kcal/mol

---

CCC(C)(OO)N(S)ON
* CCC(C)(N=[SH+])OO.N[O-], barrier 21 ± 2 kcal/mol, reaction energy 12 ± 2 kcal/mol
* CCC(C)=O.NON=[SH+].[OH-], barrier 41 ± 2 kcal/mol, reaction energy 25 ± 2 kcal/mol
* CCC(C)(N=S)OO.NO, barrier 45 ± 1 kcal/mol, reaction energy -3 ± 2 kcal/mol

---

CC1=C[C@@H](C)[C@H](P)O1
* CC(=O)CC(C)C=P, barrier 44 ± 1 kcal/mol, reaction energy -1 ± 1 kcal/mol
* C/C(O)=C/C(C)C=P, barrier 51 ± 1 kcal/mol, reaction energy 10 ± 1 kcal/mol
* Cc1coc(C)c1.P, barrier 60 ± 1 kcal/mol, reaction energy 6 ± 1 kcal/mol
* CC(=O)C/C(C)=C\P, barrier 66 ± 1 kcal/mol, reaction energy -2 ± 1 kcal/mol
* CC(=O)/C=C\C(C)P, barrier 72 ± 1 kcal/mol, reaction energy -2 ± 1 kcal/mol

---

CCC(C)(C)[C@@]12C[C@]1(F)N2
* C=C(C(=N)F)C(C)(C)CC, barrier 25 ± 1 kcal/mol, reaction energy -51 ± 1 kcal/mol
* C=C(F)C(=N)C(C)(C)CC, barrier 38 ± 1 kcal/mol, reaction energy -44 ± 1 kcal/mol

---

C=C1OC(C)(N)O1
* C=C=O.CC(N)=O, barrier 19 ± 1 kcal/mol, reaction energy -9 ± 1 kcal/mol